Isomers by computed energy, kcal/mol (gas phase, no zero-point energy; best shapes found)

COC(=O)/C=C/C(O)CCl < COC(=O)[C@@H]1C[C@]1(O)CCl < CO/C(O)=C/[C@@H]1O[C@H]1CCl < CO/C(O)=C/[C@@H]1[C@@H](O)[C@@H]1Cl
0.0, 3.7 ± 0.7, 33.9 ± 0.7, 35.6 ± 0.7

CCC(F)(F)C1=CCNCC1 < C=C(/C=C\NC)C(F)(F)CC < C=NCCC(=C)C(F)(F)CC ≈ C=NC/C=C(\C)C(F)(F)CC < CCC(F)(F)C1=CC[NH2+]C[CH-]1
0.0, 15.4 ± 0.8, 17.8 ± 0.8, 17.8 ± 0.8, 52.4 ± 0.8

OCC1=CC(O)=CC1 < C=C1[C@@H](/C=C\O)[C@H]1O < C#CC(O)/C=C/CO < C=C1OC1/C=C/CO < C#C[C@@H](O)C[C@H]1CO1 < OC/C=C/C1(O)C=C1
0.0, 39.4 ± 0.3, 41.9 ± 0.3, 42.4 ± 0.3, 49.6 ± 0.3, 53.5 ± 0.3

O=CC/C=C/C(O)C1CCC1 < O[C@@H](/C=C/[C@@H]1CO1)C1CCC1 < OCC=C=CC(O)C1CCC1 < C=[O+][CH-]/C=C/C(O)C1CCC1
0.0, 21.2 ± 0.4, 22.0 ± 0.4, 58.7 ± 0.5